Loss of acetaldehyde, calculated barrier and reaction energy (gas phase, no zero-point energy; products apart; closed-shell steps only; ±0.7 kcal/mol)

(barrier, reaction energy; kcal/mol)
C=NCC(C)(C=O)C(C)=O | C=N/C=C(/C)C=O.CC=O | 74.8 | +21.6
C=C1CC[C@H]1S[C@H](C)O | C=C1CCC1S.CC=O | 49.9 | +14.1
C=CO[C@H](C)[C@@H](C#N)CC | C/C=C(\C#N)CC.CC=O | 47.8 | +4.0
C=CO[C@H](C)[C@@H](C#N)CC | C=CC(C#N)CC.CC=O | 50.7 | +9.7
CCOC(=S)N(C)C | CC=O.CN(C)[C]S | 75.8 | +54.8
CCOC(O)(C#CF)CO | CC=O.OCC(O)=C=CF | 39.0 | -6.0